Lowest calculated barriers found (gas phase, electronic energies; reactants and products apart)

reactant: C/C(S)=C(/N)Cl.N#C[C@@H]1[C@@H]2S[C@H]12
product: CC(=S)[C@](N)(Cl)C(=N)[C@H]1[C@H]2S[C@H]21
reaction energy: -4.4 ± 0.8 kcal/mol
barrier: 24.3 ± 0.8 kcal/mol

reactant: C/C(S)=C(/N)Cl.N#C[C@@H]1[C@@H]2S[C@H]12
product: C=C(S)[C@](N)(Cl)C(=N)[C@H]1[C@H]2S[C@H]21
reaction energy: 1.6 ± 0.8 kcal/mol
barrier: 41.7 ± 0.8 kcal/mol

reactant: C/C(S)=C(/N)Cl.N#C[C@@H]1[C@@H]2S[C@H]12
product: C[C@](S)(/N=C/[C@@H]1[C@@H]2S[C@H]12)C(=N)Cl
reaction energy: -1.6 ± 0.8 kcal/mol
barrier: 45.4 ± 0.8 kcal/mol

reactant: C/C(S)=C(/N)Cl.N#C[C@@H]1[C@@H]2S[C@H]12
product: C=C(S)[C@](N)(Cl)/N=C/[C@@H]1[C@@H]2S[C@H]12
reaction energy: 1.9 ± 0.8 kcal/mol
barrier: 45.4 ± 0.8 kcal/mol


reactant: C#C[C@H](N)C(C)(C)[C@@H](F)S
product: C#CC(N)C(C)(C)C=S.F
reaction energy: 12.6 ± 0.7 kcal/mol
barrier: 47.8 ± 0.7 kcal/mol

reactant: C#C[C@H](N)C(C)(C)[C@@H](F)S
product: C=C1S[C@H](F)C(C)(C)[C@H]1N
reaction energy: -36.6 ± 0.7 kcal/mol
barrier: 58.6 ± 0.7 kcal/mol

reactant: C#C[C@H](N)C(C)(C)[C@@H](F)S
product: C=C(C)C(F)S.C=C=CN
reaction energy: 23.5 ± 0.7 kcal/mol
barrier: 61.5 ± 0.7 kcal/mol

reactant: C#C[C@H](N)C(C)(C)[C@@H](F)S
product: CC1(C)C(N)=CCC1(F)S
reaction energy: -37.9 ± 0.7 kcal/mol
barrier: 74.3 ± 2.1 kcal/mol